Calculated relative energies of isomers, kJ/mol (gas phase, no zero-point energy; best shapes found; ±2 kJ/mol)

CB(Cl)CC(O)O < CCB(Cl)C(O)O < C[B-]([OH2+])(C=O)CCl < CB(CCl)C(O)O
0, 44, 96, 154

---

O=NSC[C@@]1(Br)N[C@@H]1SO < O=NOS[C@H]1N[C@]1(Br)CS < [NH-]/C(=C/[S+](Br)ON=O)CS
0, 43, 119